Calculated reaction path (electronic energies, gas phase; machine-learned potential, ±0.6 kcal/mol)

CC(=O)NCC(=O)CCl → CC1=NCC(O)(CCl)O1

Start (Å)
C 0.48 -0.93 1.13
C -0.60 0.15 1.06
O 0.38 -1.96 0.51
C 1.68 -0.66 2.00
Cl 1.17 -0.16 3.64
N -1.12 0.26 -0.28
C -0.24 0.58 -1.26
C -0.78 0.56 -2.67
O 0.91 0.89 -1.00
H -1.40 -0.11 1.75
H -0.18 1.10 1.38
H 2.25 0.16 1.57
H 2.29 -1.55 2.08
H -1.96 -0.23 -0.52
H -1.78 0.14 -2.74
H -0.10 -0.01 -3.29
H -0.79 1.58 -3.05

Saddle point (Å), 46.7 kcal/mol above the start
C 0.34 -0.65 1.05
C -0.72 0.41 1.05
O -0.04 -1.69 0.45
C 1.61 -0.65 1.82
Cl 1.22 -0.42 3.54
N -1.33 0.23 -0.27
C -0.34 0.49 -1.16
C -0.71 0.60 -2.61
O 0.86 0.57 -0.80
H -1.45 0.18 1.83
H -0.29 1.39 1.22
H 2.21 0.19 1.49
H 2.14 -1.59 1.70
H -0.90 -1.20 -0.11
H -1.72 0.24 -2.77
H 0.00 0.06 -3.22
H -0.67 1.65 -2.89

Product (Å), 5.7 kcal/mol from the start
C 0.37 -0.51 0.74
C -0.92 0.28 1.04
O 0.25 -1.88 0.90
C 1.60 -0.07 1.50
Cl 1.33 -0.15 3.26
N -1.46 0.62 -0.28
C -0.55 0.35 -1.12
C -0.59 0.57 -2.58
O 0.61 -0.20 -0.64
H -1.62 -0.32 1.61
H -0.72 1.18 1.60
H 1.85 0.95 1.25
H 2.43 -0.73 1.26
H -0.62 -2.15 0.59
H -1.55 0.99 -2.85
H -0.43 -0.37 -3.10
H 0.21 1.25 -2.88

Bond lengths, start to saddle to product (Å; atoms in order): N6–H14 1.00, 1.50, 3.03; C1–O9 2.84, 2.28, 1.44; O3–H14 3.09, 1.14, 0.96


CC(=O)c1ccc(F)cc1 → C=C(O)c1ccc(F)cc1 ([1,3] hydrogen shift)

Start (Å)
C -1.75 -0.48 0.04
C -2.41 -0.16 -1.27
O -2.38 -0.98 0.95
C -0.30 -0.18 0.20
C 0.31 -0.44 1.44
C 1.65 -0.17 1.63
C 2.38 0.35 0.58
F 3.69 0.61 0.76
C 1.82 0.63 -0.65
C 0.47 0.36 -0.83
H -2.31 0.90 -1.50
H -1.94 -0.71 -2.09
H -3.46 -0.43 -1.21
H -0.30 -0.85 2.23
H 2.14 -0.37 2.58
H 2.43 1.04 -1.44
H 0.02 0.57 -1.79

Saddle point (Å), 67.0 kcal/mol above the start
C -1.63 -0.34 -0.35
C -2.28 -0.09 -1.59
O -2.46 -0.93 0.44
C -0.25 -0.10 0.07
C 0.23 -0.70 1.24
C 1.53 -0.46 1.66
C 2.33 0.36 0.88
F 3.59 0.59 1.28
C 1.89 0.96 -0.29
C 0.58 0.72 -0.69
H -1.73 -0.03 -2.52
H -3.07 0.65 -1.48
H -3.06 -0.97 -0.69
H -0.42 -1.34 1.80
H 1.93 -0.90 2.56
H 2.56 1.60 -0.85
H 0.20 1.19 -1.59

Product (Å), 12.5 kcal/mol from the start
C -1.67 -0.23 -0.43
C -2.14 0.04 -1.65
O -2.45 -0.75 0.56
C -0.27 -0.04 0.00
C 0.19 -0.67 1.16
C 1.51 -0.52 1.58
C 2.35 0.28 0.83
F 3.62 0.43 1.23
C 1.93 0.93 -0.32
C 0.61 0.77 -0.72
H -1.50 0.41 -2.43
H -3.18 -0.11 -1.89
H -3.33 -0.89 0.22
H -0.48 -1.29 1.73
H 1.88 -1.00 2.47
H 2.62 1.55 -0.86
H 0.27 1.29 -1.60

Bond lengths, start to saddle to product (Å; atoms in order): C2–H13 1.08, 1.48, 2.40; O3–H13 2.48, 1.28, 0.96


[SiH3]C/C=C\CCl → C=C/C=C\[SiH3].Cl (loss of hydrogen chloride)

Start (Å)
C 1.49 -0.05 -0.53
C 0.33 0.37 -1.03
C -1.03 -0.10 -0.61
C 1.62 -1.07 0.55
Cl 1.81 -2.73 -0.13
Si -1.79 1.06 0.66
H 2.41 0.35 -0.93
H 0.35 1.13 -1.81
H -1.69 -0.14 -1.48
H -1.00 -1.11 -0.20
H 2.50 -0.90 1.16
H 0.74 -1.11 1.19
H -0.96 1.04 1.88
H -1.82 2.43 0.12
H -3.16 0.63 1.00

Saddle point (Å), 43.6 kcal/mol above the start
C 0.97 -0.65 -1.32
C 0.52 0.66 -1.09
C -0.05 1.11 0.12
C 0.81 -1.65 -0.42
Cl 1.64 -0.50 2.00
Si -1.69 0.53 0.84
H 1.62 -0.80 -2.17
H 0.82 1.41 -1.82
H -0.04 2.20 0.20
H 0.65 0.58 0.97
H 1.37 -2.57 -0.52
H 0.08 -1.62 0.37
H -1.82 -0.93 0.81
H -1.75 1.03 2.23
H -2.78 1.13 0.05

Product (Å), 14.7 kcal/mol from the start
C 0.95 -0.81 -1.12
C 0.72 0.63 -0.96
C -0.32 1.20 -0.32
C 0.70 -1.73 -0.18
Cl 1.85 0.80 2.59
Si -1.82 0.34 0.39
H 1.38 -1.12 -2.07
H 1.46 1.27 -1.42
H -0.31 2.28 -0.28
H 1.27 0.91 1.45
H 0.88 -2.78 -0.37
H 0.34 -1.46 0.80
H -2.20 -0.81 -0.44
H -1.59 -0.11 1.77
H -2.92 1.33 0.41

Bond lengths, start to saddle to product (Å; atoms in order): C3–H10 1.09, 1.22, 2.39; C4–Cl5 1.80, 2.80, 3.92; Cl5–H10 3.24, 1.79, 1.28